Easiest reactions found, calculated (electronic energies, gas phase; products apart; machine-learned potential, ±1.5 kJ/mol)

reactant: C=CC1C=CCOC1=O
product: C[C@@H]1[C@@H]2C=COC(=O)[C@H]12
reaction energy: -8 kJ/mol
barrier: 164 kJ/mol

reactant: C=CC1C=CCOC1=O
product: C=C/C=C\C=C.O=C=O
reaction energy: -32 kJ/mol
barrier: 194 kJ/mol

reactant: C=CC1C=CCOC1=O
product: C=C.O=c1cccco1
reaction energy: 42 kJ/mol
barrier: 224 kJ/mol

reactant: C=CC1C=CCOC1=O
product: C=CC1=C(O)OCC=C1
reaction energy: 42 kJ/mol
barrier: 279 kJ/mol

reactant: C=CC1C=CCOC1=O
product: C#C.O=C1C=CCCO1
reaction energy: 145 kJ/mol
barrier: 286 kJ/mol

reactant: C=CC1C=CCOC1=O
product: C=CC(C=O)/C=C\C=O
reaction energy: 84 kJ/mol
barrier: 316 kJ/mol

reactant: C=CC1C=CCOC1=O
product: C1=CC2=CCOC2OC1
reaction energy: 49 kJ/mol
barrier: 324 kJ/mol